[R]CC(=O)CS ([1,3] hydrogen shift): calculated barriers against R (electronic energies, gas phase; closed-shell steps only; lowest routes found)

R = dimethoxyphosphoryloxy: COP(=O)(OC)OCC(=O)CS → COP(=O)(OC)OC/C(O)=C\S

barrier, reaction energy (kcal/mol)
- H  64.5 ± 0.3  +9.4 ± 0.3
- acetyl  66.0 ± 0.6  +7.7 ± 0.6
- chloro  66.4 ± 0.4  +8.2 ± 0.4
- nitrosooxy  66.3 ± 0.6  +8.7 ± 0.6
- dimethoxyphosphoryloxy  67.2 ± 0.9  +8.7 ± 0.8